Partners for CN(C)/C=C/OC(F)(F)F: lowest computed barriers found (gas phase, electronic energies; reactants and products apart; closed-shell steps only; machine-learned potential, ±0.9 kcal/mol)

barrier and reaction energy in kcal/mol
formic acid → CN(C)CC(OC=O)OC(F)(F)F   42.9   -15.6
methanethiol → CSC(COC(F)(F)F)N(C)C   27.1   -20.8
phosphine → CN(C)/C=C/OC(F)(F)P.F   85.9   3.6
hydrogen sulfide → CN(C)C(S)COC(F)(F)F   24.0   -18.2
hydrogen bromide → CN(C)C(Br)COC(F)(F)F   3.3   -23.9
boron trifluoride → CN(C)/C=C/F.FB(F)OC(F)(F)F   55.5   18.8
nitric acid → CN(C)[C@@H]1ON(O)O[C@H]1OC(F)(F)F   27.0   -12.4
1,3-butadiene → CN(C)[C@@H]1CC=CC[C@H]1OC(F)(F)F   21.6   -41.2